Calculated reactions and barriers (electronic energies, gas phase; reactants and products apart; closed-shell steps only; from a machine-learned potential)

C[N+:2](C)=C[CH:1](C=O)[N+:3](=O)[O-:4] → C[N+:2](C)(/C=[CH:1]/C=O)[O:4][N:3]=O ([2,3] sigmatropic shift): broken C1–N3; formed N2–O4; activation energy 60.2 ± 0.7 kcal/mol   reaction energy 36.0 ± 0.7 kcal/mol


O=CC1=C[N:1]([OH:2])CC[CH2:3]1 → O=CC1=[CH:3]CC[N:1]=C1.[OH2:2] (loss of water): broken N1–O2, C3–H4; formed O2–H4; activation energy 54.2 ± 2.1 kcal/mol   reaction energy -18.4 ± 0.6 kcal/mol

O=CC1=C[N:1](O)[CH2:2][CH2:3][CH2:4]1 → O=CC(/C=[N:1]/O)=[CH2:4].[CH2:2]=[CH2:3] (retro-[4+2] cycloaddition): broken N1–C2, C3–C4; activation energy 56.0 ± 0.6 kcal/mol   reaction energy 37.1 ± 0.6 kcal/mol

O=CC1=[CH:1][N:2]([OH:3])CCC1 → O=CC1=[C:1]=[N:2]CCC1.[OH2:3] (loss of water): broken C1–H4, N2–O3; formed O3–H4; activation energy 75.0 ± 0.7 kcal/mol   reaction energy 15.4 ± 0.6 kcal/mol

O=CC1=C[N:1](O)[CH2:2][CH2:3]C1 → O=C/C(=C/[NH:1]O)C[CH:3]=[CH2:2] (rearrangement): broken N1–C2, C3–H4; formed N1–H4; activation energy 77.3 ± 2.1 kcal/mol   reaction energy 20.5 ± 0.6 kcal/mol

ON1[CH:2]=C(C=[O:1])CC[CH2:3]1 → ON1[C@H:2]2/C(=C/[OH:1])CC[C@@H:3]12 (rearrangement): broken C3–H4; formed O1–H4, C2–C3; activation energy 108.4 ± 0.6 kcal/mol   reaction energy 25.1 ± 0.6 kcal/mol


CNS[CH2:1]CCl.F/[CH:2]=C\C(S)=[S:3] → CNS[C@H:1](CCl)[C@@H:2](F)C=C(S)[SH:3] (addition): broken C1–H4; formed C1–C2, H4–S3; activation energy 45.6 ± 0.8 kcal/mol   reaction energy -18.3 ± 0.8 kcal/mol

ClCCSN[CH3:1].F/[CH:2]=C\C(S)=[S:3] → F[CH:2](C=C(S)[SH:3])[CH2:1]NSCCCl (addition): broken C1–H4; formed C1–C2, H4–S3; activation energy 48.8 ± 0.8 kcal/mol   reaction energy -20.4 ± 0.8 kcal/mol

CNSC[CH2:1]Cl.F/[CH:2]=C\C(S)=[S:3] → CNSC[C@H:1](Cl)[C@@H:2](F)C=C(S)[SH:3] (addition): broken C1–H4; formed C1–C2, H4–S3; activation energy 56.6 ± 0.8 kcal/mol   reaction energy -17.4 ± 0.8 kcal/mol


OC[CH:1](CO)[CH2:2][F:3] → OC[C:1](CO)=[CH2:2].[FH:3] (loss of hydrogen fluoride): broken C1–H4, C2–F3; formed F3–H4; activation energy 64.3 ± 0.5 kcal/mol   reaction energy 11.9 ± 0.5 kcal/mol

OC[CH:1](CF)[CH2:2][OH:3] → OC[C:1](CF)=[CH2:2].[OH2:3] (loss of water): broken C1–H4, C2–O3; formed O3–H4; activation energy 68.2 ± 0.5 kcal/mol   reaction energy 12.3 ± 0.5 kcal/mol

OC[CH:2]([CH2:1]O)[CH2:3][F:4] → OC[CH:2]([CH2:3][CH2:1]O)[F:4] (rearrangement): broken C1–C2, C3–F4; formed C1–C3, C2–F4; activation energy 90.2 ± 0.5 kcal/mol   reaction energy -3.3 ± 0.5 kcal/mol

OCC(CF)[CH2:1][OH:2] → OCC(CF)[CH:1]=[O:2].[H:3][H:4] (loss of hydrogen): broken C1–H3, O2–H4; formed H3–H4; activation energy 92.2 ± 0.5 kcal/mol   reaction energy 24.5 ± 0.5 kcal/mol

OC[CH:3](CF)[CH2:2][OH:1] → OC[CH2:3]CF.[O:1]=[CH2:2] (loss of formaldehyde): broken O1–H4, C2–C3; formed C3–H4; activation energy 95.3 ± 0.5 kcal/mol   reaction energy 19.2 ± 0.5 kcal/mol

O[CH2:3]C(CF)[CH2:2][OH:1] → O[C@@H:3]1[C@@H](CF)[CH2:2]1.[OH2:1] (loss of water): broken O1–C2, C3–H4; formed O1–H4, C2–C3; activation energy 104.6 ± 0.5 kcal/mol   reaction energy 18.1 ± 0.5 kcal/mol